Calculated relative energies of isomers, kcal/mol (electronic energies, gas phase; best shapes found; from a machine-learned potential)

isomer,energy
O=C1COC(O)C1,0.0
O=C(/C=C\O)CO,1.3 ± 0.3
O=C/C=C(\O)CO,5.0 ± 0.3
O=CC(=O)CCO,10.0 ± 0.3

---

isomer,energy
N#CC(O)(C#N)Cc1ccc(F)cc1,0.0
N#CC1(C#N)CC2=CC=C(F)CC2O1,25.0 ± 1.0
N#CC1(C#N)CC2(C=CC(F)=CC2)O1,40.5 ± 1.0
C=C1C=CC(F)=CC1N=C=C(O)C#N,58.8 ± 1.0